Easiest reactions found, calculated (electronic energies, gas phase; products apart; closed-shell steps only; from a machine-learned potential, ±0.03 eV)

product, barrier, reaction energy (eV)

Start: BC(C)C(C)=C=CO
BC(C)/C(C)=C\C=O	2.23	-0.97
C/C=C(\C)[C@H]1B[C@H]1O	2.24	+0.27
Start: CCC(=C=O)CP(C)CN
C=C(C=O)CC.C=PCN	2.44	+1.17
C=P(C)(N)CC(=C=O)CC	3.44	+0.36